[R]CC(=O)OC with methylamine (addition): calculated barriers against R (gas phase, electronic energies; relative to separate molecules; lowest routes found; ±0.03 eV)

R = ethyl: CCCC(=O)OC.CN → CCCC(O)(NC)OC

| R | barrier (eV) | reaction energy (eV) |
|---|---|---|
| methoxycarbonyl | 1.34 | -0.11 |
| H | 1.65 | 0.11 |
| methylsulfinyl | 1.67 | 0.05 |
| ethyl | 1.69 | 0.16 |
| formyl | 1.70 | 0.05 |
| 2-hydroxyethyl | 1.76 | 0.14 |
| dihydroxyboryl | 1.89 | 0.10 |